Calculated reactions, lowest barriers found (gas phase, electronic energies; reactants and products apart; closed-shell steps only; machine-learned potential)

C=NNCCF.CC1=CSCC1
* CC1(C/N=N/CCF)CCSC1, energy change -22.3 ± 0.8 kcal/mol   activation energy 22.5 ± 0.8 kcal/mol  (addition)
* C=NN(CCF)[C@H]1SCC[C@@H]1C, energy change -16.1 ± 0.8 kcal/mol   activation energy 60.1 ± 0.8 kcal/mol  (addition)
* C=NN(CCF)C1(C)CCSC1, energy change -14.2 ± 0.8 kcal/mol   activation energy 61.5 ± 0.8 kcal/mol  (addition)

C=C1[C@H]2[C@@H](F)N12
* C=C=N/C=C\F, energy change -23.4 ± 0.5 kcal/mol   activation energy 34.6 ± 2.0 kcal/mol
* C=C=C/N=C/F, energy change -23.4 ± 0.4 kcal/mol   activation energy 36.2 ± 0.4 kcal/mol
* C=C1N=CC1F, energy change -22.9 ± 0.4 kcal/mol   activation energy 48.4 ± 2.0 kcal/mol
* C=C1[C-]2C(F)[NH+]12, energy change 35.2 ± 0.4 kcal/mol   activation energy 61.4 ± 0.4 kcal/mol  ([1,2] hydrogen shift)
* C#C[C@@H]1N[C@@H]1F, energy change -5.8 ± 0.4 kcal/mol   activation energy 74.7 ± 0.4 kcal/mol

CNC1(C(C)C)CC1
* CC(C)=C1CC1.CN, energy change 26.2 ± 0.6 kcal/mol   activation energy 75.5 ± 0.6 kcal/mol  (loss of methylamine)
* C=C(CC(C)C)NC, energy change -14.0 ± 0.6 kcal/mol   activation energy 86.6 ± 2.1 kcal/mol
* CCC.CN=C1CC1, energy change 29.0 ± 0.6 kcal/mol   activation energy 111.2 ± 0.6 kcal/mol

C=C1NC(F)=CCN1C
* CC1=NC(F)=CCN1C, energy change -13.0 ± 0.6 kcal/mol   activation energy 51.5 ± 0.6 kcal/mol  ([1,3] hydrogen shift)
* CC1=[N+](C)[CH-]C=C(F)N1, energy change 27.1 ± 0.7 kcal/mol   activation energy 73.2 ± 0.6 kcal/mol  ([1,4] hydrogen shift)
* C=C1N=C=CCN1C.F, energy change 53.6 ± 0.6 kcal/mol   activation energy 77.5 ± 0.6 kcal/mol  (loss of hydrogen fluoride)

COC(=N)N(C)CN
* C/N=C(\N)OC.C=N, energy change 19.8 ± 0.6 kcal/mol   activation energy 53.5 ± 0.6 kcal/mol
* C=N.CNC(=N)OC, energy change 19.3 ± 0.6 kcal/mol   activation energy 64.3 ± 0.6 kcal/mol
* CN(CN)C1(N)CO1, energy change 21.2 ± 0.6 kcal/mol   activation energy 67.5 ± 0.6 kcal/mol
* CNCN(C)C(=N)O, energy change -3.5 ± 0.6 kcal/mol   activation energy 81.8 ± 0.6 kcal/mol

CC#C[C@H](O)[C@@]1(N)C[C@@H]1O
* CC#C[C@H](O)C(=N)[C@H](C)O, energy change -15.2 ± 0.7 kcal/mol   activation energy 57.5 ± 0.7 kcal/mol
* CC=C=CO.N=C1CC1O, energy change 39.4 ± 0.7 kcal/mol   activation energy 66.3 ± 0.7 kcal/mol
* CC=C=CO.NC1=CC1O, energy change 44.0 ± 0.7 kcal/mol   activation energy 72.7 ± 0.7 kcal/mol
* C/C=C1/O[C@@H]1[C@@]1(N)C[C@@H]1O, energy change 8.9 ± 0.7 kcal/mol   activation energy 77.7 ± 0.7 kcal/mol
* C#CC.N[C@]1(C=O)C[C@@H]1O, energy change 12.8 ± 0.7 kcal/mol   activation energy 79.7 ± 0.7 kcal/mol
* CC1=C[C@H](O)[C@]2(C[C@@H]2O)N1, energy change -27.2 ± 0.7 kcal/mol   activation energy 82.0 ± 0.7 kcal/mol
* CC1=C[C@H](O)[C@@]2(N)C[C@@]12O, energy change -30.8 ± 0.7 kcal/mol   activation energy 83.8 ± 0.7 kcal/mol

C=CN1O[C@H](O)[C@@]1(C)ON
* C=C/N=C(/C)ON.O=CO, energy change -46.9 ± 0.7 kcal/mol   activation energy 36.2 ± 2.1 kcal/mol  (retro-[2+2] cycloaddition)
* C=CN(O)C(C)(C=O)ON, energy change -4.1 ± 0.7 kcal/mol   activation energy 43.4 ± 0.7 kcal/mol

C[C@H](C[C@](C)(S)CS)C(=O)F
* CC(=C=O)CC(C)(S)CS.F, energy change 30.1 ± 0.8 kcal/mol   activation energy 62.1 ± 0.8 kcal/mol  (loss of hydrogen fluoride)
* C=C(CS)CC(C)C(=O)F.S, energy change 20.0 ± 0.8 kcal/mol   activation energy 66.1 ± 0.8 kcal/mol  (loss of hydrogen sulfide)
* C/C(=C\S)CC(C)C(=O)F.S, energy change 17.8 ± 0.8 kcal/mol   activation energy 66.5 ± 0.8 kcal/mol  (loss of hydrogen sulfide)
* CC(=S)CS.CC(C)C(=O)F, energy change 16.7 ± 0.8 kcal/mol   activation energy 77.5 ± 0.8 kcal/mol
* CCCC(C)(S)CSC(=O)F, energy change 0.8 ± 0.8 kcal/mol   activation energy 83.6 ± 0.8 kcal/mol
* CCCC(C)(CS)SC(=O)F, energy change 0.0 ± 0.8 kcal/mol   activation energy 85.0 ± 0.8 kcal/mol

C=C1C=NC1S.N#CC1CCS1
* C=C1C(S)=N[C@H]1C(=N)[C@@H]1CCS1, energy change -17.7 ± 0.8 kcal/mol   activation energy 40.1 ± 0.9 kcal/mol  (addition)
* S[C@H]1C2=CN1C([C@@H]1CCS1)=NC2, energy change 38.7 ± 0.9 kcal/mol   activation energy 47.9 ± 0.9 kcal/mol  ([4+2] cycloaddition)
* N#C/C(=C\S)C/N=C/C1CCS1, energy change -35.6 ± 0.8 kcal/mol   activation energy 87.6 ± 0.9 kcal/mol

CNC(O)(O)CP
* CN.O=C(O)CP, energy change -1.6 ± 0.5 kcal/mol   activation energy 34.4 ± 0.5 kcal/mol  (loss of methylamine)
* C/N=C(\O)CP.O, energy change 7.7 ± 0.5 kcal/mol   activation energy 48.7 ± 0.5 kcal/mol  (loss of water)
* CN.OC(O)=CP, energy change 18.8 ± 0.5 kcal/mol   activation energy 60.7 ± 0.5 kcal/mol  (loss of methylamine)
* CNC(=O)O.CP, energy change -12.5 ± 0.5 kcal/mol   activation energy 61.7 ± 0.5 kcal/mol

CCN(C)SCC(O)=S
* CCN(C)SCC(=O)S, energy change -1.4 ± 0.6 kcal/mol   activation energy 30.0 ± 0.6 kcal/mol  ([1,3] hydrogen shift)
* CCN(C)[SH+]CC(=O)[S-], energy change 40.0 ± 0.7 kcal/mol   activation energy 41.8 ± 0.7 kcal/mol  ([1,4] hydrogen shift)
* CCN(C)SC=C=S.O, energy change 27.3 ± 0.6 kcal/mol   activation energy 76.8 ± 0.7 kcal/mol  (loss of water)

C=CC#CC/N=C\N
* C=C/C=C/C=N\C=N, energy change -15.5 ± 0.6 kcal/mol   activation energy 64.1 ± 0.6 kcal/mol
* CC=C=C=C/N=C\N, energy change 5.3 ± 0.6 kcal/mol   activation energy 68.3 ± 0.6 kcal/mol  ([1,5] hydrogen shift)
* C=CC1=C[CH-]N=C[NH2+]1, energy change 12.1 ± 0.6 kcal/mol   activation energy 79.2 ± 0.7 kcal/mol
* C=C=C=C1CN1CN, energy change 40.2 ± 0.6 kcal/mol   activation energy 80.3 ± 0.6 kcal/mol